Calculated start, saddle point and product (gas phase, no zero-point energy; ±0.4 kcal/mol)

CC/C=C\O.[Cl-] → CCCl.[CH-]=CO (substitution at carbon)

14
reactant, positions in Å
C -0.3 -0.7 0.5
C -1.0 -1.6 -0.1
O -1.7 -1.5 -1.3
C -0.2 0.7 -0.0
C 1.2 0.9 -0.6
H 0.2 -0.9 1.5
H -1.1 -2.6 0.3
H -1.6 -0.6 -1.6
H -0.9 1.0 -0.8
H -0.3 1.4 0.8
H 2.0 0.8 0.2
H 1.4 0.2 -1.4
H 1.3 1.9 -1.0
Cl 1.6 0.9 3.0

14
transition state, 78.2 kcal/mol above the reactant
C -0.2 -1.2 0.5
C -0.9 -2.3 0.1
O -2.0 -2.2 -0.7
C 0.0 1.3 0.2
C 1.5 1.1 -0.2
H 0.7 -1.5 1.1
H -0.7 -3.3 0.3
H -2.1 -1.3 -0.9
H -0.7 1.1 -0.6
H -0.3 1.1 1.2
H 2.1 1.4 0.6
H 1.7 0.1 -0.5
H 1.7 1.8 -1.0
Cl -0.2 3.4 0.2

14
product, 71.0 kcal/mol relative to the reactant
C -0.2 -1.6 0.3
C -0.8 -2.7 -0.0
O -2.0 -2.6 -0.8
C -0.0 1.8 0.2
C 1.4 1.4 -0.1
H 0.7 -1.9 1.0
H -0.6 -3.7 0.2
H -2.1 -1.6 -1.0
H -0.7 1.5 -0.6
H -0.3 1.3 1.1
H 2.1 1.7 0.7
H 1.5 0.4 -0.3
H 1.7 1.9 -1.1
Cl -0.2 3.6 0.4

Changing bonds at start, saddle and product (Å; atoms numbered as listed): C1–C4 1.50, 2.52, 3.35; C4–Cl14 3.50, 2.13, 1.82